[R]C1=NCCO1: calculated barriers for 6 substituents R (gas phase, electronic energies; closed-shell steps only; lowest routes found; ±2 kJ/mol)

R = 2-hydroxyethyl: OCCC1=NCCO1 → OC[CH-][N+]#CCCO

| R | barrier relative to R = H (kJ/mol) | reaction energy (kJ/mol) |
|---|---|---|
| trimethylsilyl | -18 | 176 |
| dihydroxyboryl | -18 | 190 |
| H | 0 | 213 |
| aminomethyl | 2 | 214 |
| allyl | 4 | 215 |
| 2-hydroxyethyl | 18 | 223 |
(R = H: 379 kJ/mol)